Calculated reaction energies (electronic energies, gas phase; relative to separate molecules; closed-shell steps only; ±0.6 kcal/mol)

CC/C(=C/S)C(N)=C(Cl)Cl

| product | reaction energy (kcal/mol) | kind |
|---|---|---|
| CC/C(C=S)=C(\N)C(Cl)Cl | -5.4 | [1,5] hydrogen shift |
| CCC1=C(N)C(Cl)(Cl)C1S | 1.9 | ring closure (ring of 4) |
| CCC(C=S)C(N)=C(Cl)Cl | 3.1 | [1,3] hydrogen shift |

* * *

CN1CC1(C=O)CCl

| product | reaction energy (kcal/mol) | kind |
|---|---|---|
| C=[N+](C)/C(=C/[O-])CCl | 5.2 | ring opening |
| C=[N+](C)/C(=C\[O-])CCl | 3.1 | ring opening |
| C=NC/C(=C\O)CCl | -9.6 |  |
| CN1CC(Cl)(C=O)C1 | -1.4 |  |
| CNC/C(C=O)=C\Cl | -10.4 |  |
| CN1CCC1(Cl)C=O | -7.1 |  |

* * *

C[C@H]1C[C@H]1P.NSC(O)C=O

| product | reaction energy (kcal/mol) | kind |
|---|---|---|
| C[C@H]1C[C@H]1POC[C@@H](O)SN | -22.6 | addition |